Addition: 6 computed examples (gas phase, no zero-point energy; relative to separate molecules; closed-shell steps only; machine-learned potential, ±0.8 kcal/mol)

(barrier, reaction energy; kcal/mol)
B/C(O)=C/PC.NOC1=CN(Br)O1 → B[C@H](O)[C@H](NOC1=CN(Br)O1)PC: 45, -2
N/N=C\Cl.Nc1ccnoc1=O → N=N[C@H](Cl)[C@]1(N)CC=NOC1=O: 46, 7
FP1CN1.N#COC(N)=O → N=C(OC(N)=O)N1CP1F: 43, -30
C=NCCBr.N=C/C(Br)=C\S → CN(CCBr)C(Br)(C=N)C=S: 38, -12
C=NC=C=NC.SC1(Cl)CNC1 → C/N=C\C=N/CN1CC(S)(Cl)C1: 25, -24
N/N=C\Cl.Nc1ccnoc1=O → N=C1C(=O)ON=CC1N(N)CCl: 51, 11